Isomers, calculated energies in kcal/mol (gas phase, electronic energies; best shapes found; machine-learned potential, ±0.6 kcal/mol)

isomer,energy
C/C=c1/oc(=S)o/c1=C/Br,0.0
CC(=C=C=CBr)SC(=O)O,9.7
CC#C/C(=C\Br)OC(=O)S,12.7
CC#C/C(=C\Br)OC(O)=S,18.0
CC1=C=C2O[C@@](O)(S1)[C@H]2Br,64.6

---

isomer,energy
O=C1CCC(Cl)=C1F,0.0
O=C(Cl)C(F)=C1CC1,32.1
C=C(CCl)C(F)=C=O,35.5
O=C1[C@@H](F)[C@]2(Cl)C[C@H]12,36.0
O=C=C(F)C1(Cl)CC1,45.3